Easiest reactions found, calculated (gas phase, no zero-point energy; products apart; from a machine-learned potential, ±0.6 kcal/mol)

{
  "reactant": "NC(=O)C(O)C(=O)CF",
  "reactions_kcal_mol": [
    {
      "product": "N=C(O)C(O)C(=O)CF",
      "barrier": 49.6,
      "reaction_energy": 14.6,
      "type": "[1,3] hydrogen shift"
    },
    {
      "product": "N=C=O.O/C=C(\\O)CF",
      "barrier": 50.4,
      "reaction_energy": 25.4,
      "type": "loss of isocyanic acid"
    },
    {
      "product": "N/C(O)=C(\\O)C(=O)CF",
      "barrier": 60.7,
      "reaction_energy": 10.6,
      "type": "[1,3] hydrogen shift"
    },
    {
      "product": "N.O=CC(=O)CF.[C-]#[O+]",
      "barrier": 62.5,
      "reaction_energy": 38.5
    },
    {
      "product": "NC(=O)/C(O)=C(\\O)CF",
      "barrier": 70.1,
      "reaction_energy": 0.8,
      "type": "[1,3] hydrogen shift"
    },
    {
      "product": "NC(=O)C(O)/C(O)=C\\F",
      "barrier": 74.5,
      "reaction_energy": 9.9,
      "type": "[1,3] hydrogen shift"
    }
  ]
}